Calculated reactions (gas phase, electronic energies)

reactant: CC(CO[C:2](C)=[CH2:1])[OH:3]
product: CC1CO[C:2](C)([CH3:1])[O:3]1
bonds: broken O3-H4; formed C1-H4, C2-O3
barrier: 208 ± 1 kJ/mol

reactant: CC(=[CH2:1])[O:2][CH2:3][CH:4](C)O
product: CC([CH3:1])=[O:2].C[C:4](O)=[CH2:3]
bonds: broken O2-C3, C4-H5; formed C1-H5
barrier: 215 ± 1 kJ/mol

reactant: C=C(C)OC[CH:1]([CH3:2])[OH:3]
product: C=C(C)OC[CH:1]=[CH2:2].[OH2:3]
bonds: broken C1-O3, C2-H4; formed O3-H4
barrier: 305 ± 1 kJ/mol

reactant: C=C(C)O[CH2:1][CH:2](C)[OH:3]
product: C=C(C)O/[CH:1]=[CH:2]/C.[OH2:3]
bonds: broken C1-H4, C2-O3; formed O3-H4
barrier: 306 ± 1 kJ/mol

reactant: CC(CO[C:2](C)=[CH2:1])[OH:3]
product: C[C@@H]1CO[C@@H:2](C)[CH2:1][O:3]1
bonds: broken O3-H4; formed C1-O3, C2-H4
barrier: 325 ± 1 kJ/mol

reactant: C=C(C)OC[CH:1]([CH3:2])[OH:3]
product: C=C(C)OC[CH:1]=[O:3].[CH4:2]
bonds: broken C1-C2, O3-H4; formed C2-H4
barrier: 396 ± 8 kJ/mol

reactant: C=C=C(C)C(F)([SH:1])[N:2](C)O
product: C=C=C(C)C(F)([S-:1])[NH+:2](C)O
bonds: broken S1-H3; formed N2-H3
barrier: 125 ± 3 kJ/mol

reactant: C=C=C(C)[C:1](N(C)O)([F:2])[SH:3]
product: C=C=C(C)[C:1](N(C)O)=[S:3].[FH:2]
bonds: broken C1-F2, S3-H4; formed F2-H4
barrier: 134 ± 3 kJ/mol

reactant: C=[C:1]=[C:2](C)C(F)(N(C)O)[SH:3]
product: C=[CH:1][C@:2]1(C)[C@](F)(N(C)O)[S:3]1
bonds: broken S3-H4; formed C1-H4, C2-S3
barrier: 170 ± 9 kJ/mol

reactant: C=C=C(C)[C:1](F)([SH:2])[N:3](C)[OH:4]
product: C=C=C(C)[C:1](F)([N:3](C)[SH:2])[OH:4]
bonds: broken C1-S2, N3-O4; formed C1-O4, S2-N3
barrier: 231 ± 3 kJ/mol

reactant: C=[C:1]=[C:2](C)C(F)(S)N(C)[OH:3]
product: C=[C:1]1[C@@H:2](C)[C@@](F)(S)N(C)[O:3]1
bonds: broken O3-H4; formed C1-O3, C2-H4
barrier: 238 ± 3 kJ/mol

reactant: C=C=C(C)C(F)(S)N([CH3:1])[OH:2]
product: C=C=C(C)C(F)(S)[N+](=[CH2:1])[O-:2].[H:3][H:4]
bonds: broken C1-H3, O2-H4; formed H3-H4
barrier: 266 ± 3 kJ/mol

reactant: C/[CH:1]=C(/S)[N:2](C)[N:3](C)[NH2:4]
product: C[CH2:1]/C(S)=[N:2]/C.C[N:3]=[NH:4]
bonds: broken N2-N3, N4-H5; formed C1-H5
barrier: 94 ± 3 kJ/mol